Computed reactions and their energies (gas phase, electronic energies; products apart; closed-shell steps only; ±2 kJ/mol)

C[C@@:1]1(C=[S:2])[C@@H](C=O)N[C@@H:3]1[OH:4]>>C/[C:1](=C/[SH:2])C(C=O)N[CH:3]=[O:4]
broken C1–C3, O4–H5; formed S2–H5
ΔE = -89 kJ/mol

C[C@]1(C=S)[C@@H](O)[NH:1][C@@H:2]1[CH:3]=O>>C[C@]1(C=S)[C@@H](O)[N:1]=[CH:2]1.[H:4][H:5].[O+]#[C-:3]
broken N1–H4, C2–C3, C3–H5; formed H4–H5
ΔE = +161 kJ/mol

CO[C:1]1([CH3:2])OCP(C)C[O:3]1>>CO[C:1](OCP(C)C[OH:3])=[CH2:2]
broken C1–O3, C2–H4; formed O3–H4
ΔE = +83 kJ/mol

CP1CO[C:2]([O:1]C)([CH3:3])OC1>>CP1CO[C:2](=[CH2:3])OC1.C[OH:1]
broken O1–C2, C3–H4; formed O1–H4
ΔE = +113 kJ/mol

CO[C:1]1(C)OCP(C)[CH2:3][O:2]1>>CO[CH:1](C)OCP(C)[CH:3]=[O:2]
broken C1–O2, C3–H4; formed C1–H4
ΔE = +41 kJ/mol

C=[N:1][Si:2](C)(C)[CH:3](Cl)[F:4]>>C=[N:1][CH:3](Cl)[Si:2](C)(C)[F:4]
broken N1–Si2, C3–F4; formed N1–C3, Si2–F4
ΔE = -162 kJ/mol

C=N[Si:1](C)([CH3:2])[CH:3](F)[Cl:4]>>C=N[Si@:1](C)([C@@H:3](F)[CH3:2])[Cl:4]
broken Si1–C2, C3–Cl4; formed Si1–Cl4, C2–C3
ΔE = -136 kJ/mol

C=N[Si:1](C)([CH3:2])[CH:3](F)[Cl:4]>>C=N[Si@@:1](C)([C@@H:3](F)[CH3:2])[Cl:4]
broken Si1–C2, C3–Cl4; formed Si1–Cl4, C2–C3
ΔE = -135 kJ/mol

C[Si:3](C)(C(F)Cl)[N:2]=[CH2:1]>>C[SiH:3](C)C(F)Cl.[CH:1]#[N:2]
broken C1–H4, N2–Si3; formed Si3–H4
ΔE = +99 kJ/mol

C[Si](C)([N:2]=[CH2:1])[CH:3](Cl)[F:4]>>C[Si]1(C)[N:2]([CH2:1][F:4])[CH:3]1Cl
broken C3–F4; formed C1–F4, N2–C3
ΔE = +50 kJ/mol

C[Si](C)(N=[CH2:1])[CH:2](F)[Cl:3]>>C[Si](C)(/N=[CH:1]\[Cl:3])[CH2:2]F
broken C1–H4, C2–Cl3; formed C1–Cl3, C2–H4
ΔE = -31 kJ/mol

C/[CH:1]=C1\C(=O)S[N:3]([NH2:4])[O:2]1>>C[CH2:1]C(C(=O)S[N:3]=[NH:4])=[O:2]
broken O2–N3, N4–H5; formed C1–H5
ΔE = -136 kJ/mol

CC(=[CH2:1])[C@H:2]1C[C@H](C)CC[S:3]1>>C/C1=[CH:2]/CC(C)CC[S:3][CH2:1]1
broken C2–S3; formed C1–S3
ΔE = +13 kJ/mol

CC([C:3](C)(C)[O:2]C#[CH:1])=[CH2:4]>>CC(=[C:3](C)C)[CH2:4][CH:1]=C=[O:2]
broken O2–C3; formed C1–C4
ΔE = -149 kJ/mol

C=C(C)[C:3](C)([O:2]C#[CH:1])[CH3:4]>>C(=[CH2:1])=[O:2].C=C(C)[C:3](C)=[CH2:4]
broken O2–C3, C4–H5; formed C1–H5
ΔE = -72 kJ/mol

CC(C(C)(C)O[C:2]#[CH:1])=[CH2:3]>>CC1=[CH:3][C:2](=[CH2:1])OC1(C)C
broken C3–H4; formed C1–H4, C2–C3
ΔE = -215 kJ/mol